Isomers, calculated energies in kJ/mol (gas phase, no zero-point energy; best shapes found; from a machine-learned potential, ±2 kJ/mol)

isomer,energy
NC(C(=O)NCC=O)C(F)(F)F,0
NC(C(=O)N/C=C\O)C(F)(F)F,12
NC(F)C(F)(F)C(=O)NCC=O,39
N/C(=C(/O)NCC=O)C(F)(F)F,86
N=C(OCC=O)C(N)C(F)(F)F,90
N/C(=C(\[O-])[NH2+]CC=O)C(F)(F)F,173

isomer,energy
[N-]=[N+]=NCCCCO,0
N=N/N=C/CCCO,42
N=N/N=C\CCCO,49

isomer,energy
CC1=NC(C)OC1,0
CC1=NCCOC1,38
CC1=COCCN1,47
C=C(C)NCC=O,48
C=C1COCCN1,64
C=C/N=C(/C)CO,89

isomer,energy
COC(O)NC#N,0
N=C1COCN1O,137
COCN(O)C#N,206
COCN=C=NO,235
COCN1OC1=N,249

isomer,energy
COC(=O)OCCNC(=O)CN,0
COC(=O)C(N)C(=O)NCCO,18
COC(=O)[C@@H](N)[C@@]1(O)NCCO1,55
COC(=O)C(N)/C(O)=N\CCO,85
CO[C@@]1(O)[C@H](N)C(=O)N1CCO,115

isomer,energy
C=C1CSCCC1O,0
OC1(CS)C=CCC1,5
C=C1CS[C@@H](C)[C@@H]1O,6
C=C[C@@H](O)[C@@]1(C)CS1,62
C[C@@H]1C/C(=C/S)[C@@H]1O,90
C=CC(O)C(=C)CS,91
C=C(CS)[C@@H]1O[C@H]1C,121
O[C@@H]1[C@@H]2CC[C@]12CS,135